Calculated relative energies of isomers, eV (gas phase, no zero-point energy; best shapes found; from a machine-learned potential)

C=NC#CC(C)=O < C=NC#CC(=C)O < OC1=C=C=NCC1 < C=[N+]=C=CC(=C)[O-] < CN=C=C1C=C1O
0.00, 0.44 ± 0.02, 1.01 ± 0.02, 1.71 ± 0.09, 2.03 ± 0.02